Isomers by computed energy, kJ/mol (electronic energies, gas phase; best shapes found; from a machine-learned potential, ±3 kJ/mol)

isomer,energy
O=NCC(O)(O)C(=O)O,0
CC(O)(ON=O)C(=O)O,15
CC(O)(O)C(=O)ON=O,45

---

isomer,energy
CCC([SiH3])(C(=O)CN)C(C)C,0
CCC([SiH3])(/C(O)=C/N)C(C)C,32
CCC([SiH2-])(C(=[OH+])CN)C(C)C,147

---

isomer,energy
C=C1CCC(O)S1,0
CC(=S)CCC=O,26
C=C(CC)SC=O,28
C=C(S)CCC=O,48
CC(=S)C/C=C/O,65
C=C(O)CCC=S,71

---

isomer,energy
CCC1=CCCCN1,0
CC/C=C/CCC=N,68
C=N/C(=C\CC)CC,83
C=CNC(C=C)CC,99
C/C=C1/[CH-]CCC[NH2+]1,272

---

isomer,energy
C[C@@H](CN)[C@@H](C)C(=O)Cl,0
C[C@@H]([C@H](N)Cl)[C@@H](C)C=O,30
C/C(=C(/O)Cl)C(C)CN,79

---

isomer,energy
C=C1C(C)C(=O)CN1CO,0
CC1=[N+]([O-])CCC(=O)C1C,102
C=C1C(C)C(=O)CCN1O,122
C=CC(=O)C(C)/C(C)=N/O,130
C=C1C(C)=C(O)CCN1O,141
C=CC(=C)N(O)CCC=O,232

---

isomer,energy
CC(=S)OCN(C)C=S,0
CC(=S)C(=S)N(C)CO,7
C/C(S)=C1\SOCN1C,107

---

isomer,energy
CC(=O)CC1(C#N)CC1,0
CC(CN=C=O)=C1CC1,68
CC1=C(CCN=C=O)C1,112
CC1(OC#N)CC12CC2,182

---

isomer,energy
CC[C@@H]1SC[C@H](C(F)=S)S1,0
C[C@H]1CS[C@@H](C(F)=S)CS1,1
CCC1SC/C(=C(/F)S)S1,23
C/C=C/SC(CS)C(F)=S,74

---

isomer,energy
CSC1=C(C)CC(C)(F)C1,0
C=C(F)CC(SC)=C(C)C,101
C=C(C)[C@@]1(SC)C[C@]1(C)F,130